Isomers by computed energy, kJ/mol (gas phase, electronic energies; best shapes found; ±2 kJ/mol)

CSC1=COC(O)CC1 < CSC(C=O)CCC=O < CC/C(=C\OC=O)SC < CS/C(=C/O)CCC=O < CS/C(=C/O)C/C=C/O
0, 11, 14, 24, 81

---

CC/N=C/C(=N)CCN < CC/N=C/C1(N)CCN1 < CCN=C=C(N)CCN
0, 39, 73

---

O=C(O)CCC(=O)C(=O)O < O=C(O)C1=CCC(O)(O)O1 < O=C1CC=C(O)OC1(O)O < O=C(O)CCC1(O)OC1=O < O=C(O)C(=O)CC=C(O)O
0, 69, 122, 123, 126

---

CC(=S)C(Br)C(Br)Br < C/C(S)=C(\Br)C(Br)Br < C=C(S)C(Br)C(Br)Br
0, 10, 17

---

C=C1CC(N)=NN1C < C=C1CC(=N)NN1C < C=C(C)N(C)N=C=N < CN1N2C(=N)CC12C
0, 40, 116, 158

---

C[BH2-][NH2+]CS(C)=O < [CH2-][S+](O)C[NH2+][BH2-]C < C[BH2-][NH2+][CH-][S+](C)O
0, 113, 123

---

O=C1N=C(O)CO1 < COC(=O)N=C=O < O=C1COC(O)=N1 < O=C=NC(=O)CO < O=C/N=C(/O)C=O < O=C=NC1(O)CO1 < O=C(O)/N=C1\CO1
0, 5, 13, 27, 109, 142, 155

---

C/C(O)=C(Br)\N=C/N < CC(O)/C(Br)=N\C=N < C[C@@]1(O)C(Br)=N[C@@H]1N < C=C(O)/C(Br)=N\CN
0, 32, 54, 71

---

CCC(=N)C(CN)OP < CC/C(N)=C(/CN)OP < CC[C@@]1(N)NC[C@H]1OP
0, 20, 41

---

CC/C=C(/C=O)C(=O)CBr < CC/C=C1\C(=O)COC1Br < C/C=C/C1=C(O)COC1Br < C[C@@H]1CC2=C(CO[C@H]2Br)O1 < OC1=C(C2CC2)C(Br)OC1 < C=CC1=C(OC)COC1Br
0, 1, 21, 25, 61, 85